Computed reactions, easiest found (electronic energies, gas phase; relative to separate molecules; ±4 kJ/mol)

Reactant: FC1CPCO1.N#CC1(F)CN1
Product: N=C(P1CO[C@H](F)C1)[C@@]1(F)CN1
Barrier: 182 kJ/mol
Reaction energy: -61 kJ/mol

Reactant: FC1CPCO1.N#CC1(F)CN1
Product: N#C[C@](N)(F)C[C@]1(F)CPCO1
Barrier: 378 kJ/mol
Reaction energy: -185 kJ/mol